Calculated reactions, lowest barriers found (gas phase, electronic energies; relative to the pair in contact; products in contact; ±2 kJ/mol)

From CS(=O)(=O)C=N.[OH-]

| product | reaction energy (kJ/mol) | barrier (kJ/mol) |
|---|---|---|
| CS(=O)([O-])=C=N.O | -30 | 10 |